Calculated reaction energies (gas phase, electronic energies; reactants and products apart; closed-shell steps only; machine-learned potential)

From C[Si](C)(C)c1ccc(C(N)=O)o1
* C[Si](C)(C)c1ccco1.N=C=O, ΔE 84 ± 4 kJ/mol
* C[Si]1(C)CC2(C(N)=O)C=C[CH-][O+]21, ΔE 269 ± 4 kJ/mol

From C=CC(=C)OC.COC(=O)C[SiH3]
* C/C=C(\C[SiH2]CC(=O)OC)OC, ΔE -133 ± 4 kJ/mol
* CO/C(C)=C/CCOC(=O)C[SiH3], ΔE -106 ± 4 kJ/mol
* C=C/C(CC(O)(C[SiH2-])OC)=[O+]/C, ΔE 231 ± 9 kJ/mol

From C=C1SCN=C1F
* C=NC1(F)SC1=C, ΔE 156 ± 2 kJ/mol
* C=N/C(F)=C1/CS1, ΔE 150 ± 2 kJ/mol
* Cc1scnc1F, ΔE -54 ± 2 kJ/mol
* FC12[C]SCN1C2, ΔE 275 ± 2 kJ/mol

From C[C@@H]1[C@H]2CP12.NCPC#CO
* CCC1CP1OC#CPCN, ΔE -133 ± 3 kJ/mol

From COCc1ccc(C#N)o1
* C=C1CC=C(C#N)O1.C=O, ΔE 107 ± 3 kJ/mol
* COCC=C=CC(=O)C#N, ΔE 133 ± 3 kJ/mol

From COC(=O)CC1CC1.FB(F)F
* COC(F)(CC1CC1)OB(F)F, ΔE 38 ± 4 kJ/mol

From O=C(OO)c1ccco1
* C=C=CC(=O)C(=O)OO, ΔE 141 ± 2 kJ/mol

From C#[N+][O-].CC(=O)OCC(C)(C)C
* CC(=O)OCC(C)(C)C/C=N\O, ΔE -137 ± 4 kJ/mol

From CSc1ccc(C2CO2)o1
* CSc1ccc(CC=O)o1, ΔE -94 ± 3 kJ/mol
* CSc1ccc(C(C)=O)o1, ΔE -132 ± 3 kJ/mol
* C1=C[C@@]2(CS2)O[C@@H]1[C@@H]1CO1, ΔE 60 ± 3 kJ/mol

From CC(=O)OCc1cccs1.S
* CC(O)(S)OCc1cccs1, ΔE 33 ± 3 kJ/mol
* CC(=O)S.OCc1cccs1, ΔE 43 ± 3 kJ/mol
* CC(=O)OCC1=CC(S)CS1, ΔE -5 ± 3 kJ/mol
* CC(=O)OC[C@@H]1SC=C[C@H]1S, ΔE -1 ± 3 kJ/mol
* CC(=O)OCC1=CCC(S)S1, ΔE 3 ± 3 kJ/mol

From CCOC(=O)COS(=O)(=O)O
* CCOC(=O)C[OH+]S(=O)(=O)[O-], ΔE 66 ± 3 kJ/mol
* C=C.O=C(O)COS(=O)(=O)O, ΔE 83 ± 3 kJ/mol
* CCO/C(O)=C\OS(=O)(=O)O, ΔE 139 ± 3 kJ/mol

From CC(=[NH2+])C(C)[SiH-]Cl
* C/C=C(/C)[NH2+][SiH-]Cl, ΔE -1 ± 2 kJ/mol
* C/C(N)=C/[SiH](C)Cl, ΔE -153 ± 2 kJ/mol
* CC(=[NH2+])CC[SiH-]Cl, ΔE 93 ± 2 kJ/mol